Computed reactions and barriers (gas phase, no zero-point energy; reactants and products apart; closed-shell steps only; machine-learned potential)

C=C(C)[C:1]1([OH:2])C[O:3]1>>C=C(C)[C:1](C[OH:3])=[O:2]
broken C1–O3, O2–H4; formed O3–H4
activation energy 1.41 ± 0.01 eV, reaction energy -0.98 ± 0.01 eV

C=C(C)[C:1]1(O)[CH2:2][O:3]1>>C=C(C)[CH:1](O)[CH:2]=[O:3]
broken C1–O3, C2–H4; formed C1–H4
activation energy 2.24 ± 0.01 eV, reaction energy -0.73 ± 0.01 eV

C=C(C)[C:1]1(O)O[CH2:2]1>>C=C(C)[C-:1](O)[O+]=[CH2:2]
broken C1–C2
activation energy 2.26 ± 0.09 eV, reaction energy 1.58 ± 0.09 eV

C[C:2](C1([OH:3])CO1)=[CH2:1]>>C[C:2]1([CH3:1])C2(CO2)[O:3]1
broken O3–H4; formed C1–H4, C2–O3
activation energy 2.88 ± 0.01 eV, reaction energy 0.69 ± 0.01 eV

CC/[CH:1]=C\C=[N:2]/P(C)C>>CC[CH:1]1C=C[N:2]1P(C)C
formed C1–N2
activation energy 2.44 ± 0.03 eV, reaction energy 0.66 ± 0.03 eV

CC/C=[CH:1]\C=N/[P:2](C)[CH3:3]>>CCC=[C:1]=C/N=[P:2]/C.[CH4:3]
broken C1–H4, P2–C3; formed C3–H4
activation energy 3.38 ± 0.03 eV, reaction energy 1.70 ± 0.03 eV

C=C(F)[C:1](/C=N\C)([OH:2])[OH:3]>>C=C(F)[C:1](/C=N\C)=[O:3].[OH2:2]
broken C1–O2, O3–H4; formed O2–H4
activation energy 1.95 ± 0.03 eV, reaction energy 0.32 ± 0.03 eV

C=C(F)[C:1](O)([OH:2])/[CH:3]=N\C>>C=C(F)[C:1](O)=[O:2].CN=[CH2:3]
broken C1–C3, O2–H4; formed C3–H4
activation energy 3.36 ± 0.03 eV, reaction energy -0.13 ± 0.03 eV

BC(C)C[NH:1][CH2:2][OH:3]>>BC(C)C[NH2:1].[CH2:2]=[O:3]
broken N1–C2, O3–H4; formed N1–H4
activation energy 1.75 ± 0.02 eV, reaction energy 0.78 ± 0.02 eV

OCNC[CH:2]([BH2:1])[CH3:3]>>OCNC[CH2:2][BH:1][CH3:3]
broken B1–H4, C2–C3; formed B1–C3, C2–H4
activation energy 1.83 ± 0.02 eV, reaction energy -0.60 ± 0.02 eV

BC(C)C[NH:1][CH2:2][OH:3]>>BC(C)C[N:1]=[CH2:2].[OH2:3]
broken N1–H4, C2–O3; formed O3–H4
activation energy 2.35 ± 0.02 eV, reaction energy 0.45 ± 0.02 eV

C#C[CH:1]=C=[C:2](C)[S:3][PH2:4]>>C#C[CH2:1]C#[C:2]C.[S:3]=[PH:4]
broken C2–S3, P4–H5; formed C1–H5
activation energy 1.32 ± 0.02 eV, reaction energy 0.88 ± 0.02 eV

C=C1[CH2:3][N:4]1CC.FC[C@@H]1[C@@H]2[C@H:1]1[NH:2]2>>C=C1[CH-:3][N+:4]1(CC)[CH:1]1C(CF)C1[NH2:2]
broken C1–N2, C3–H5; formed C1–N4, N2–H5
activation energy 2.12 ± 0.04 eV, reaction energy -0.65 ± 0.04 eV

CC[C@:2]1([BH2:1])C[C@:3]1(Cl)[OH:4]>>CC[CH:2]1C[C:3](Cl)=[O+:4][BH2-:1]1
broken C2–C3, O4–H5; formed B1–O4, C2–H5
activation energy 1.77 ± 0.09 eV, reaction energy -1.28 ± 0.02 eV

B[C@@]1(CC)C[C@@:1]1([OH:2])[Cl:3]>>BC1(CC)C[C:1]1=[O:2].[ClH:3]
broken C1–Cl3, O2–H4; formed Cl3–H4
activation energy 1.85 ± 0.02 eV, reaction energy 0.72 ± 0.02 eV

CC[C:1]#CSC(C)C[SH:2]>>CC[C@@H:1]1[C]S[C@H](C)C[S:2]1
broken S2–H3; formed C1–S2, C1–H3
activation energy 1.80 ± 0.03 eV, reaction energy 0.55 ± 0.03 eV

CC[C:1]#C[S:2][CH:3](CS)[CH3:4]>>CC[CH:1]=C=[S:2].SC[CH:3]=[CH2:4]
broken S2–C3, C4–H5; formed C1–H5
activation energy 1.91 ± 0.03 eV, reaction energy 0.68 ± 0.03 eV

CC[C:1]#C[S:2][CH:3](C)[CH2:4]S>>C/[CH:3]=[CH:4]/S.CC[CH:1]=C=[S:2]
broken S2–C3, C4–H5; formed C1–H5
activation energy 1.91 ± 0.03 eV, reaction energy 0.59 ± 0.03 eV

CC[C:1]#CSC(C)C[SH:2]>>CC[C@H:1]1[C]S[C@H](C)C[S:2]1
broken S2–H3; formed C1–S2, C1–H3
activation energy 1.95 ± 0.03 eV, reaction energy 0.54 ± 0.03 eV

CC[C:1]#[C:2]SC(C)C[SH:3]>>CC/[CH:1]=[C:2]1\SC(C)C[S:3]1
broken S3–H4; formed C1–H4, C2–S3
activation energy 2.30 ± 0.09 eV, reaction energy -1.43 ± 0.03 eV

CNC(=[C:1]=O)[O:2][CH2:3][O:4][C:5](C)=O>>CNC([C:1](=O)[C:5](C)=O)=[O:2].[CH2:3]=[O:4]
broken O2–C3, O4–C5; formed C1–C5
activation energy 1.08 ± 0.03 eV, reaction energy -0.60 ± 0.03 eV

C[NH:1]C(OCO[C:3](C)=[O:4])=[C:2]=O>>C/[N:1]=C1/OCO[CH:3](C)[O:4][C:2]1=O
broken N1–H5; formed C2–O4, C3–H5
activation energy 2.45 ± 0.03 eV, reaction energy -0.85 ± 0.03 eV

CN[C:1](OCOC([CH3:3])=[O:4])=[C:2]=O>>CN[CH:1]1OCOC(=[CH2:3])[O:4][C:2]1=O
broken C3–H5; formed C1–H5, C2–O4
activation energy 2.49 ± 0.03 eV, reaction energy -0.33 ± 0.03 eV

CN[C:1](=C=[O:2])[O:3][CH2:4]OC(C)=O>>CC(=O)O[CH:4]=[O:3].CN[C:1]#C[OH:2]
broken C1–O3, C4–H5; formed O2–H5
activation energy 2.51 ± 0.04 eV, reaction energy 1.14 ± 0.03 eV

CC=[C:1]=C(/N=C(/C)[PH2:2])C(C)F>>C/C=[CH:1]/C(=N\C(C)=[PH:2])C(C)F
broken P2–H3; formed C1–H3
activation energy 0.97 ± 0.03 eV, reaction energy -0.72 ± 0.03 eV

C/C(=[N:3]/C(C(C)F)=[C:2]=[CH:1]C)[PH2:4]>>CC([N:3]1C(C(C)F)=[C:2]1[CH2:1]C)=[PH:4]
broken P4–H5; formed C1–H5, C2–N3
activation energy 2.00 ± 0.03 eV, reaction energy 1.58 ± 0.03 eV

CC=[C:1]=C(/N=[C:2](/C)[PH2:3])C(C)F>>C/C=[C:1]1/C([C@@H](C)F)=N[C@H:2](C)[PH:3]1
broken P3–H4; formed C1–P3, C2–H4
activation energy 2.07 ± 0.03 eV, reaction energy -1.61 ± 0.03 eV

CC(F)C(=C=[CH:2][CH3:1])/N=[C:3](/C)P>>CC(F)/C(C#[CH:2])=N/[C:3](C)(P)[CH3:1]
broken C1–C2; formed C1–C3
activation energy 3.45 ± 0.03 eV, reaction energy 0.38 ± 0.03 eV

C[CH:2]([CH3:1])[CH2:3]/N=[CH:4]/CF>>C[CH:2]=[CH2:1].FC[CH2:4]N=[CH2:3]
broken C1–H5, C2–C3; formed C4–H5
activation energy 2.56 ± 0.02 eV, reaction energy 1.19 ± 0.02 eV

ClC1C[SiH2:3]C1.O=[C:1]1CCS[NH:2]1>>O=[CH:1]CCS[NH:2][Si@H:3]1C[C@@H](Cl)C1
broken C1–N2, Si3–H4; formed C1–H4, N2–Si3
activation energy 1.55 ± 0.03 eV, reaction energy -0.75 ± 0.03 eV

ClC1C[SiH2:3][CH2:2]1.O=C1CCS[NH:1]1>>O=C1CCS[N:1]1[SiH2:3]CC(Cl)[CH3:2]
broken N1–H4, C2–Si3; formed N1–Si3, H4–C2
activation energy 1.71 ± 0.03 eV, reaction energy -1.87 ± 0.03 eV